Calculated reaction energies (gas phase, no zero-point energy; reactants and products apart; ±3 kJ/mol)

reaction, reaction energy (kJ/mol)
C=CC(=C)C.CC(=O)NCC(=O)Cl>>C=CC(=C)CC(O)(Cl)CNC(C)=O,-48
C=CC(=C)C.CC(=O)NCC(=O)Cl>>C=CC(C)(C)N(CC(=O)Cl)C(C)=O,-35
C=CC(=C)C.CC(=O)NCC(=O)Cl>>C=CC(=C)COC(C)NCC(=O)Cl,71
C=CC(=C)C.CC(=O)NCC(=O)Cl>>C=CC(C)CN(CC(=O)Cl)C(C)=O,-56
C=CC(=C)C.N#CCC(=O)Cl>>CC1=CCC(Cl)(CC#N)OC1,-102
C=CC(=C)C.N#CCC(=O)Cl>>CC1=CCN=C(CC(=O)Cl)C1,-119
C=CC(=C)C.N#CCC(=O)Cl>>C=C(C)C(C)O/C(Cl)=C/C#N,-10
C=CC(=C)C.N#CCC(=O)Cl>>C=C(C)C(C)N=C=CC(=O)Cl,-13
C=CC(=C)C.N#CCC(=O)Cl>>C=CC(=C)CC(=N)CC(=O)Cl,-46
C=CC(=C)C.N#CCC(=O)Cl>>C=C(C)CCN=C=CC(=O)Cl,-9
C=CC(=C)C.N#CCC(=O)Cl>>C=C=C(C)CC(=N)CC(=O)Cl,8
CS.O=C(Cl)CCO>>CSC(=O)CCO.Cl,-34
CS.O=C(Cl)CCO>>CSC(O)(Cl)CCO,-26
CS.O=C(Cl)CCO>>COCCC(=O)Cl.S,32
CCC(=O)Cl.CS>>CCC(=O)SC.Cl,-29
CCC(=O)Cl.CS>>CCC(O)(Cl)SC,-18